S=C=NCc1ccccc1 with 11 partners: lowest calculated barriers found (gas phase, no zero-point energy; reactants and products apart; machine-learned potential, ±0.04 eV)

| partner | products | barrier (eV) | reaction energy (eV) |
|---|---|---|---|
| dimethylborane | CB(C)C1C=CCC(CN=C=S)=C1 | 1.77 | -0.05 |
| pyridine | [S-]/C(=N/Cc1ccccc1)[n+]1ccccc1 | 0.81 | 0.63 |
| performic acid | O=CO.S=C=NCC1=CC=C[C@@H]2O[C@H]12 | 1.23 | -0.85 |
| hydrogen fluoride | F/C(S)=N\Cc1ccccc1 | 1.67 | 0.21 |
| methyl vinyl ether | COC(C)C(=S)/N=C/c1ccccc1 | 1.75 | -0.59 |
| hydrazoic acid | S=C=NCC1=C[C@@H]2N=NN[C@@H]2C=C1 | 1.57 | 0.39 |
| methanol | COC(=S)NCc1ccccc1 | 1.45 | -0.92 |
| hydroxyborane | OBS/C=N/Cc1ccccc1 | 0.89 | -1.46 |
| methanethiol | CS/C(S)=N\Cc1ccccc1 | 1.35 | -0.20 |
| phosphaethene | S=C=NCC1=C[C@@H]2C=C[C@H]1PC2 | 0.77 | -0.38 |
| vinyl alcohol | C=CO/C(S)=N\Cc1ccccc1 | 1.78 | 0.11 |